Loss of hydrogen fluoride, calculated (gas phase, no zero-point energy; products apart; closed-shell steps only; machine-learned potential, ±3 kJ/mol)

(barrier, reaction energy; kJ/mol)
- O[C@@H](CF)[C@@]1(Br)N[C@@H]1O → C=C(O)[C@@]1(Br)N[C@@H]1O.F: 302, 45
- CC1=NCCCC1F → CC1=CCCC=N1.F: 293, 47
- C=N[C@@H](C)[C@](C)(F)SCl → C=NC(C)C(=C)SCl.F: 226, 66
- NC(O)(F)C=C=C=O → F.N=C(O)C=C=C=O: 176, 31
- FC1CCC=C1Br → BrC1=CCC=C1.F: 240, 41
- CSC[C@@](F)(S)[C@@H](C)N(F)F → CSCC(F)(S)/C(C)=N/F.F: 226, -153